Addition: 25 computed examples (electronic energies, gas phase; relative to separate molecules; closed-shell steps only)

reaction energy, barrier in kcal/mol
BC.Cc1ccccc1 | CBC1C=C(C)C=CC1 | 2.1 ± 0.7 | 16.9 ± 0.7
CC(C=N)C=O.CN/C=C\N=O | CNC=C=NO[C@@H](O)[C@H](C)C=N | 0.6 ± 0.8 | 31.0 ± 0.8
C=CC(=C)C.Sc1ccccc1 | C=C(C)CCC1C=CC=CC1=S | 2.4 ± 0.9 | 33.1 ± 0.8
O=C(O)Cc1ccccc1.O=[O+][O-] | O=C(O)Cc1cccc(OOO)c1 | -44.6 ± 0.5 | 33.4 ± 2.1
C=[N+](C)[O-].c1ccc(C2CC2)cc1 | CN(O)Cc1ccccc1C1CC1 | -21.0 ± 0.9 | 34.2 ± 0.9
Clc1ccccc1.O=[O+][O-] | OOOc1cccc(Cl)c1 | -44.4 ± 0.7 | 34.3 ± 2.1
CBC.CN(C)c1ccccc1 | CB(C)C1C=CCC=C1N(C)C | -0.5 ± 0.8 | 35.9 ± 0.9
C=[N+](C)[O-].c1ccc(C2CC2)cc1 | CN(O)Cc1cccc(C2CC2)c1 | -21.9 ± 0.9 | 35.9 ± 0.9
BC.CC(C)c1ccccc1 | CB[C@H]1C=C[C@H](C(C)C)C=C1 | 2.4 ± 0.8 | 37.3 ± 0.8
CC(=O)Nc1ccccc1.NN | CC(O)(NN)Nc1ccccc1 | -0.8 ± 0.8 | 38.0 ± 0.8
Br.CC#Cc1ccccc1 | CC(Br)=C=C1C=CC=CC1 | 14.4 ± 0.8 | 39.0 ± 0.7
Br.c1ccc(C2CC2)cc1 | BrC1CC=CC=C1C1CC1 | 11.4 ± 0.8 | 40.4 ± 0.8
CC(=O)F.OCC1N=C1F | CC(O)(F)N1C(F)=C1CO | 26.4 ± 0.7 | 41.3 ± 0.7
BO.OB(O)c1ccccc1 | OBC1(B(O)O)C=CCC=C1 | 1.0 ± 0.8 | 45.0 ± 0.8
Br.FC(F)c1ccccc1 | FC(F)C1=CC(Br)CC=C1 | 11.9 ± 0.8 | 45.9 ± 0.8
BO.Clc1ccccc1 | OBC1C=CCC=C1Cl | -0.3 ± 0.7 | 46.3 ± 0.7
CN1NC1C=O.COCCS | COCCS[C@@H](O)[C@@H]1NN1C | -16.1 ± 0.8 | 46.4 ± 0.8
BO.FC(F)(F)Oc1ccccc1 | OBC1(OC(F)(F)F)C=CCC=C1 | 3.3 ± 0.9 | 49.4 ± 0.9
C#N.[SiH3]c1ccccc1 | N#CC1C=CCC([SiH3])=C1 | 6.9 ± 0.7 | 54.0 ± 0.7
C=CO.Fc1ccccc1 | O=CCC1(F)C=CCC=C1 | 1.8 ± 0.7 | 60.1 ± 0.8
C=COC.c1ccccc1 | CO/C=C\C1C=CCC=C1 | 13.7 ± 0.4 | 64.6 ± 0.4
CS(=O)c1ccccc1.F | CS(=O)C1=CC=CCC1F | 19.4 ± 0.7 | 65.3 ± 0.7
CO.O=C(O)c1ccccc1 | O=C(O)C1(CO)C=CCC=C1 | 11.1 ± 0.5 | 69.2 ± 0.5
NO.Oc1ccccc1 | ONC1C=CC(O)=CC1 | 13.8 ± 0.6 | 71.5 ± 0.7
C1=CCC=C1.Sc1ccccc1 | SC1(C2CC=CC2)C=C=CC=C1 | 58.2 ± 0.9 | 106.4 ± 0.9